Computed activation energies (gas phase, electronic energies; relative to separate molecules; closed-shell steps only)

From CB(C)C(C)(C)C(S)S
- C.CB1SC(S)C1(C)C: barrier 31.6 ± 0.6 kcal/mol
- CBC.CC(C)=C(S)S: barrier 37.5 ± 0.6 kcal/mol
- C=C(C)C(S)S.CBC: barrier 38.0 ± 0.6 kcal/mol
- CB(C)C(C)(C)C=S.S: barrier 43.0 ± 0.6 kcal/mol
- C[B-](C)([SH2+])C(C)(C)C=S: barrier 48.3 ± 0.6 kcal/mol
- CB(C)SC(S)C(C)C: barrier 50.8 ± 0.6 kcal/mol
- CB(C)C(C)C.S=CS: barrier 73.7 ± 0.7 kcal/mol
- CB(C)C(C)(C)C(=S)S.[H][H]: barrier 80.7 ± 0.6 kcal/mol
From CC(S)C(=S)C(C)(C)C
- C[C@@H]1S[C@@]1(S)C(C)(C)C: barrier 31.8 ± 0.6 kcal/mol
- CC(C(=S)S)C(C)(C)C: barrier 65.3 ± 2.1 kcal/mol
- CC(C)C.CC1SC1=S: barrier 71.9 ± 0.6 kcal/mol
From O=C1SOC2SCC1=C2F
- C=C1C(=O)SO[C@@H]2S[C@]12F: barrier 8.4 ± 2.1 kcal/mol
- O=C1SOC=C(F)C12CS2: barrier 9.3 ± 2.1 kcal/mol
From C/C(C=N)=C\F.C=C(N)N(C)O
- CC1=CN[C@@](N)(N(C)O)C[C@H]1F: barrier 20.2 ± 0.8 kcal/mol
- CC1=CNC[C@@](N)(N(C)O)[C@@H]1F: barrier 31.5 ± 0.8 kcal/mol
- CN(O)C(=N)CC(C)(C=N)CF: barrier 38.6 ± 0.8 kcal/mol
- CC(=C=N)[C@@H](F)[C@@](C)(N)N(C)O: barrier 54.8 ± 0.9 kcal/mol
From CCC(CC)(CS)CBr
- CCC(Br)(CC)CCS: barrier 60.6 ± 0.7 kcal/mol
- Br.CCC1(CC)CC1S: barrier 70.5 ± 0.6 kcal/mol
- C=S.CCC(CC)CBr: barrier 78.2 ± 0.7 kcal/mol
- CCC(S)(CC)CCBr: barrier 84.9 ± 0.7 kcal/mol
From C=C/N=C/OC
- COC1CC=N1: barrier 41.1 ± 0.4 kcal/mol
- C=CN(C)C=O: barrier 55.4 ± 0.4 kcal/mol
- C/C=N\[C]OC: barrier 57.1 ± 0.5 kcal/mol
- CO.[C-]#[N+]C=C: barrier 80.2 ± 0.4 kcal/mol
From CB(N)CCO.COC(=O)SN
- COC(O)(OCCB(C)N)SN: barrier 42.7 ± 0.8 kcal/mol
- CB(CCO)NC(=O)SN.CO: barrier 58.2 ± 0.8 kcal/mol
- COC(O)(NB(C)CCO)SN: barrier 59.7 ± 0.8 kcal/mol
From CCC(C)(N)O/C=N/C
- CCC(C)=N.CNC=O: barrier 18.9 ± 0.6 kcal/mol
- C=C(N)CC.CNC=O: barrier 74.3 ± 0.6 kcal/mol
- C.CCC(=N)O/C=N/C: barrier 103.0 ± 0.6 kcal/mol